Lowest calculated barriers found (electronic energies, gas phase; relative to separate molecules; products apart, ions in contact; closed-shell steps only; machine-learned potential)

CC[C@@H](N=N)[C@](C)(S)CS
1. CC[C@@H]([NH+]=N)[C@](C)(S)C[S-]; barrier 28.8 ± 0.7 kcal/mol, ΔE = +26.4 ± 0.7 kcal/mol
2. C=C(S)CS.CC/C=N/N; barrier 50.4 ± 0.7 kcal/mol, ΔE = +16.9 ± 0.7 kcal/mol
3. CCCC(C)(S)CS.N#N; barrier 53.4 ± 2.1 kcal/mol, ΔE = -54.5 ± 0.7 kcal/mol
4. CCC(N=N)C(C)=S.CS; barrier 77.4 ± 0.7 kcal/mol, ΔE = +19.1 ± 0.7 kcal/mol
5. CC(=S)CS.CCCN=N; barrier 80.3 ± 0.7 kcal/mol, ΔE = +17.9 ± 0.7 kcal/mol

* * *

CCOC(O)(C#CF)CO
1. CC=O.OCC(O)=C=CF; barrier 39.0 ± 0.8 kcal/mol, ΔE = -6.0 ± 0.7 kcal/mol
2. CCO.O=C(C#CF)CO; barrier 45.7 ± 0.7 kcal/mol, ΔE = +9.4 ± 0.7 kcal/mol
3. C=O.CCOC(O)=C=CF; barrier 45.9 ± 0.7 kcal/mol, ΔE = +3.3 ± 0.7 kcal/mol
4. C#CF.CCOC(=O)CO; barrier 57.6 ± 0.7 kcal/mol, ΔE = -3.8 ± 0.7 kcal/mol
5. CCO/C([C]F)=C(/O)CO; barrier 61.2 ± 0.7 kcal/mol, ΔE = +13.2 ± 0.7 kcal/mol
6. CCOC1(O)C=C(F)OC1; barrier 71.3 ± 0.7 kcal/mol, ΔE = -45.7 ± 0.7 kcal/mol

* * *

C=NCC(C)C(=O)CN
1. CC1CNCO/C1=C\N; barrier 40.4 ± 0.8 kcal/mol, ΔE = -2.7 ± 0.6 kcal/mol
2. CC1CNCNCC1=O; barrier 49.6 ± 0.6 kcal/mol, ΔE = -8.8 ± 0.6 kcal/mol
3. CC1=C(CN)OCNC1; barrier 51.8 ± 0.6 kcal/mol, ΔE = -0.9 ± 0.6 kcal/mol
4. C=CC(=O)CN.C=NC; barrier 57.0 ± 0.7 kcal/mol, ΔE = +26.5 ± 0.6 kcal/mol
5. C=NC[C@@H](C)[C@]1(O)CN1; barrier 60.0 ± 0.6 kcal/mol, ΔE = +20.4 ± 0.6 kcal/mol
6. C=NC[C@@H](C)[C@@]1(O)CN1; barrier 63.3 ± 0.6 kcal/mol, ΔE = +21.7 ± 0.6 kcal/mol
7. C=NCC(C)/C(O)=C\N; barrier 69.2 ± 0.6 kcal/mol, ΔE = +11.0 ± 0.6 kcal/mol
8. C=N[C@@H]1[C@@H](C)[C@]1(O)CN; barrier 78.5 ± 2.1 kcal/mol, ΔE = +16.8 ± 0.6 kcal/mol

* * *

C[C@@H]1CC=CO[C@H]1C
1. C/C=C/C.C=CC=O; barrier 54.0 ± 0.3 kcal/mol, ΔE = +30.0 ± 0.4 kcal/mol
2. C=CC(C)CCC=O; barrier 56.5 ± 0.3 kcal/mol, ΔE = +9.7 ± 0.3 kcal/mol
3. C=CC(C)C/C=C\O; barrier 66.5 ± 0.4 kcal/mol, ΔE = +16.9 ± 0.3 kcal/mol
4. C/C=C(\C)C/C=C\O; barrier 77.2 ± 0.3 kcal/mol, ΔE = +13.3 ± 0.3 kcal/mol

* * *

C=C(CPO)/N=N/C
1. C=C1C[PH]2(O)N(C)N12; barrier 29.4 ± 0.6 kcal/mol, ΔE = +21.0 ± 0.6 kcal/mol
2. C=C(C)/N=N/C.O=P; barrier 33.3 ± 0.6 kcal/mol, ΔE = +25.7 ± 0.6 kcal/mol
3. C=C(C[P-]O)/N=[NH+]/C; barrier 37.2 ± 2.1 kcal/mol, ΔE = +28.4 ± 2.1 kcal/mol
4. CN1CC(CPO)=N1; barrier 40.2 ± 0.6 kcal/mol, ΔE = +5.5 ± 0.6 kcal/mol
5. C/N=N/C1(C)CP1O; barrier 44.5 ± 0.6 kcal/mol, ΔE = -7.1 ± 0.6 kcal/mol
6. CN/N=C(/C)CP=O; barrier 45.9 ± 2.1 kcal/mol, ΔE = -11.2 ± 0.6 kcal/mol
7. C/N=N/C1CP(O)C1; barrier 49.9 ± 0.6 kcal/mol, ΔE = -6.1 ± 0.6 kcal/mol
8. C=NNC(=C)CPO; barrier 66.7 ± 0.6 kcal/mol, ΔE = -0.2 ± 0.6 kcal/mol

* * *

C[C@@H]1N[C@@](C)([SiH3])C2=C1C2
1. C[C@@H]1N[SiH2][C@H](C)C2=C1C2; barrier 43.0 ± 0.7 kcal/mol, ΔE = -47.5 ± 0.7 kcal/mol
2. CC1=C2C=C2C(C)N1.[SiH4]; barrier 59.6 ± 0.7 kcal/mol, ΔE = +39.4 ± 0.7 kcal/mol
3. C=CC1=C(C(C)(N)[SiH3])C1; barrier 67.1 ± 0.6 kcal/mol, ΔE = -17.6 ± 0.7 kcal/mol

* * *

CCP(N)CN(C)P
1. C/C=P/CN(C)P.N; barrier 66.1 ± 0.6 kcal/mol, ΔE = +30.5 ± 0.6 kcal/mol
2. CCCP(N)[PH2]=NC; barrier 83.3 ± 0.6 kcal/mol, ΔE = +10.2 ± 0.6 kcal/mol
3. CCP(N)CPNC; barrier 122.5 ± 2.1 kcal/mol, ΔE = -11.6 ± 0.6 kcal/mol

* * *

C#CC#CCBr.O=CC(O)(O)S
1. OC(O)(S)C1C=C=C=C(CBr)O1; barrier 36.7 ± 0.8 kcal/mol, ΔE = +9.2 ± 0.8 kcal/mol
2. O=CC(O)(O)SC=C=C=CCBr; barrier 41.1 ± 0.9 kcal/mol, ΔE = -28.1 ± 0.8 kcal/mol
3. OC(O)(S)C1OC=C=C=C1CBr; barrier 42.8 ± 0.9 kcal/mol, ΔE = +10.7 ± 0.8 kcal/mol
4. O=CC(O)(S)OC=C=C=CCBr; barrier 60.2 ± 0.8 kcal/mol, ΔE = -17.5 ± 0.8 kcal/mol

* * *

ON1CCCCC1F
1. [O-][NH+]1CCCCC1F; barrier 49.4 ± 0.6 kcal/mol, ΔE = +21.5 ± 0.6 kcal/mol
2. FC1CCCC=N1.O; barrier 66.5 ± 0.6 kcal/mol, ΔE = -21.0 ± 0.6 kcal/mol
3. FC1=NCCCC1.O; barrier 67.9 ± 2.1 kcal/mol, ΔE = -27.2 ± 0.6 kcal/mol
4. OCN1CCCC1F; barrier 88.8 ± 0.6 kcal/mol, ΔE = -25.7 ± 0.6 kcal/mol
5. O=NCCCCCF; barrier 112.5 ± 0.6 kcal/mol, ΔE = +26.6 ± 0.6 kcal/mol

* * *

[O-]C(O)c1ccco1
1. O=C[O-].c1ccoc1; barrier 25.5 ± 0.3 kcal/mol, ΔE = -22.0 ± 0.3 kcal/mol
2. O=CC1(O)C=C[CH-]O1; barrier 29.1 ± 0.3 kcal/mol, ΔE = +24.9 ± 0.3 kcal/mol

* * *

CCC(=O)C(CC)CCCl
1. C=CC(CC)C(=O)CC.Cl; barrier 62.1 ± 0.7 kcal/mol, ΔE = +20.6 ± 0.7 kcal/mol
2. C=C.CC/C(O)=C\CCCl; barrier 62.8 ± 0.7 kcal/mol, ΔE = +38.4 ± 0.7 kcal/mol
3. C=C.CC/C(O)=C/CCCl; barrier 64.4 ± 0.7 kcal/mol, ΔE = +37.5 ± 0.7 kcal/mol
4. C=CCl.CC/C=C(/O)CC; barrier 65.5 ± 0.7 kcal/mol, ΔE = +38.6 ± 0.7 kcal/mol
5. C=CCl.CC/C=C(\O)CC; barrier 65.8 ± 0.7 kcal/mol, ΔE = +37.5 ± 0.7 kcal/mol
6. C/C=C(\O)C(CC)CCCl; barrier 74.0 ± 0.7 kcal/mol, ΔE = +11.8 ± 0.7 kcal/mol
7. CC/C(O)=C(\CC)CCCl; barrier 74.4 ± 0.7 kcal/mol, ΔE = +11.2 ± 0.7 kcal/mol
8. CCC(=O)C1CCCC1.Cl; barrier 82.1 ± 0.7 kcal/mol, ΔE = +3.8 ± 0.7 kcal/mol
9. CC=C=O.CCCCCCl; barrier 88.6 ± 0.8 kcal/mol, ΔE = +30.6 ± 0.7 kcal/mol
10. CC.CCC(=C=O)CCCl; barrier 91.0 ± 0.7 kcal/mol, ΔE = +30.1 ± 0.7 kcal/mol

* * *

CON(C)C(C)(C)OC
1. C=C(C)N(C)OC.CO; barrier 54.7 ± 0.7 kcal/mol, ΔE = +19.1 ± 0.7 kcal/mol
2. C=NC(C)(C)OC.CO; barrier 63.2 ± 0.6 kcal/mol, ΔE = -16.7 ± 0.6 kcal/mol
3. CC(C)=O.CON(C)C; barrier 71.6 ± 0.6 kcal/mol, ΔE = +2.1 ± 0.6 kcal/mol